Calculated reaction energies (gas phase, no zero-point energy; reactants and products apart; machine-learned potential, ±0.6 kcal/mol)

reaction, reaction energy (kcal/mol)
C=C/C=C1\NCC1(N)O -> C/C=C\C1=NCC1(N)O | -2
C=C/C=C1\NCC1(N)O -> C=C/C=C1\NCC1=O.N | +7
C=C/C=C1\NCC1(N)O -> N/C(O)=C1\C=CCCN1 | -28
C=C/C=C1\NCC1(N)O -> C=C/C=C\NCC(N)=O | -28
C=C/C=C1\NCC1(N)O -> C=C[C@H]1C[C@@](N)(O)C1=N | -7
C=C/C=C1\NCC1(N)O -> C=C/C=C\NCC(=N)O | -17
COCC1=CC(=O)OC1=O.NN -> COCC1=CC(=O)OC1(O)NN | -9
COCC1=CC(=O)OC1=O.NN -> COCC1(NN)CC(=O)OC1=O | -21